Calculated barriers for different R in [R]CCC(=O)[O-] ([1,4] hydrogen shift) (gas phase, no zero-point energy; lowest routes found; machine-learned potential)

R = methylsulfonyl: CS(=O)(=O)CCC(=O)[O-] → CS(=O)([O-])=CCC(=O)O

barrier, kcal/mol
O=CCCC(=O)[O-] → O=C(O)C/C=C/[O-]: 15.8 ± 0.3
O=C([O-])CC[N+](=O)[O-] → O=C(O)CC=[N+]([O-])[O-]: 16.7 ± 0.6
COC(=O)CCC(=O)[O-] → CO/C([O-])=C/CC(=O)O: 17.0 ± 0.4
CC(=O)CCC(=O)[O-] → C/C([O-])=C/CC(=O)O: 18.3 ± 0.3
N#Cc1ccc(CCC(=O)[O-])cc1 → N#Cc1ccc([CH-]CC(=O)O)cc1: 20.2 ± 0.9
O=C([O-])CCc1ccncc1 → O=C(O)CC=C1C=C[N-]C=C1: 21.1 ± 0.8
O=C([O-])CCc1ccc(C(F)(F)F)cc1 → O=C(O)C[CH-]c1ccc(C(F)(F)F)cc1: 21.7 ± 1.1
CS(=O)(=O)CCC(=O)[O-] → CS(=O)([O-])=CCC(=O)O: 22.1 ± 0.6
O=C([O-])CCc1ccc(Cl)cc1 → O=C(O)C[CH-]c1ccc(Cl)cc1: 24.3 ± 0.8
O=C([O-])CCc1cccs1 → O=C(O)C[CH-]c1cccs1: 24.9 ± 0.7
O=C([O-])CCc1ccccc1 → O=C(O)C[CH-]c1ccccc1: 25.2 ± 0.4
Cc1ccc(CCC(=O)[O-])cc1 → Cc1ccc([CH-]CC(=O)O)cc1: 26.0 ± 0.5
Nc1ccc(CCC(=O)[O-])cc1 → Nc1ccc([CH-]CC(=O)O)cc1: 28.2 ± 0.8
NC(=O)CCC(=O)[O-] → N/C([O-])=C\CC(=O)O: 29.4 ± 0.6
O=C([O-])CCB(O)O → O=C(O)CC=[B-](O)O: 35.4 ± 0.6